Isomers by computed energy, kcal/mol (electronic energies, gas phase; best shapes found; from a machine-learned potential)

COC(CO)OP(=O)(O)O  0.0
COC1COP(O)(O)(O)O1  7.5 ± 0.7
COC1OP(O)(O)(O)C1O  34.0 ± 0.7
COC(CO)OP(=O)([O-])[OH2+]  34.5 ± 0.7

COC[C@@]1(N)SC[C@@H]1C#N  0.0
C=C(C#N)C(N)(S)COC  4.2 ± 0.7
C=C1C(=N)SC1(N)COC  10.6 ± 0.7
C=C1C(=N)NC1(S)COC  19.5 ± 0.7
C=C(C#N)C([NH3+])([S-])COC  19.7 ± 0.7
C=C1[C]NSC1(N)COC  42.9 ± 0.7

C/C=N/OCC  0.0
C=CNOCC  14.0 ± 0.4
CCON1CC1  25.4 ± 0.4

CC1OC(C)(C)SC(=O)S1  0.0
C=COC(C)(C)SC(=O)S  19.0 ± 0.7
C=C(C)OC(C)SC(O)=S  19.6 ± 0.7
C=COC(C)(C)SC(O)=S  23.9 ± 0.7

C#CC1=C/C(=N/CBr)CC1  0.0
C#CC1=CC(Br)(N=C)CC1  5.4 ± 0.7
C#C/C(C=C=NCBr)=C/C  30.4 ± 0.7

C=CC(F)=S  0.0
F/C=C/C=S  6.3 ± 0.3
FCC=C=S  11.6 ± 0.3
FCC#CS  26.2 ± 0.3
C=C[C]SF  34.5 ± 0.4